Reactions found by calculation (electronic energies, gas phase; reactants and products apart; closed-shell steps only; from a machine-learned potential, ±0.04 eV)

reactant: C1CC1C(=[CH2:3])[SH:4].FC1PC[C:2]1=[O:1]
product: F[C@H]1PC[C@H:2]1[O:1][CH2:3]C(C1CC1)=[S:4]
bonds: broken S4-H5; formed O1-C3, C2-H5
reaction energy: -0.23 eV
barrier: 1.75 eV

---

reactant: CN[C@@:1]12C=C[C@@H:2](N1)[CH2:3][NH:4]2
product: CN[c:1]1cc[cH:2][nH]1.[CH2:3]=[NH:4]
bonds: broken C1-N4, C2-C3
reaction energy: 0.00 eV
barrier: 1.10 eV

---

reactant: CB1CC([CH3:1])C1.C[C:2]1=[CH:3]CB1O
product: CB1CC([CH2:1][C:2]2(C)B(O)C[CH2:3]2)C1
bonds: broken C1-H4; formed C1-C2, H4-C3
reaction energy: -0.78 eV
barrier: 3.80 eV